Lowest calculated barriers found (gas phase, electronic energies; products apart; closed-shell steps only)

# BC#CNC(C)C=S
  [BH2-]=C1[C]NC(C)C=[S+]1   reaction energy +48 ± 2 kJ/mol, activation energy 73 ± 2 kJ/mol
  BC=C=N.C=CC=S   reaction energy +34 ± 2 kJ/mol, activation energy 190 ± 2 kJ/mol
  BC#CN/C(C)=C/S   reaction energy -10 ± 2 kJ/mol, activation energy 260 ± 2 kJ/mol
# COC(CO)N=N
  C=O.CO/C=N/N   reaction energy +46 ± 2 kJ/mol, activation energy 141 ± 2 kJ/mol
  C=O.CO/C=N\N   reaction energy +43 ± 2 kJ/mol, activation energy 149 ± 2 kJ/mol
  C=O.N/N=C/CO   reaction energy +29 ± 2 kJ/mol, activation energy 190 ± 2 kJ/mol
  C=O.N/N=C\CO   reaction energy +35 ± 2 kJ/mol, activation energy 198 ± 2 kJ/mol
  COC(C=O)NN   reaction energy -19 ± 2 kJ/mol, activation energy 252 ± 2 kJ/mol
  CO/C(CO)=N/N   reaction energy -51 ± 2 kJ/mol, activation energy 266 ± 2 kJ/mol
  COCC(O)N=N   reaction energy -8 ± 2 kJ/mol, activation energy 360 ± 2 kJ/mol
  C=O.COCN=N   reaction energy +94 ± 2 kJ/mol, activation energy 413 ± 2 kJ/mol
# N#CCC1=CCC[C@H]1[C@@H]1CO1
  N#CCC1=CCC/C1=C\CO   reaction energy -60 ± 3 kJ/mol, activation energy 261 ± 3 kJ/mol
  CC(=O)C1CCC=C1CC#N   reaction energy -117 ± 3 kJ/mol, activation energy 267 ± 9 kJ/mol
  N#CC[C@H]1[C@H]2CC[C@@]12[C@@H]1CO1   reaction energy +125 ± 3 kJ/mol, activation energy 339 ± 9 kJ/mol
# FC(=C=S)C[SiH3]
  FC1(C=S)C[SiH2]1   reaction energy +1 ± 2 kJ/mol, activation energy 110 ± 2 kJ/mol
  C=C=C=S.F[SiH3]   reaction energy -66 ± 2 kJ/mol, activation energy 180 ± 2 kJ/mol
  FC1=[C-][SH+][SiH2]C1   reaction energy +90 ± 2 kJ/mol, activation energy 181 ± 2 kJ/mol
  C=C(F)C([SiH3])=S   reaction energy -44 ± 2 kJ/mol, activation energy 203 ± 2 kJ/mol
  F.[SiH3]C=C=C=S   reaction energy +60 ± 2 kJ/mol, activation energy 284 ± 2 kJ/mol